Calculated relative energies of isomers, kJ/mol (gas phase, electronic energies; best shapes found; ±2 kJ/mol)

CC(C)=C(P)C#N  0
CC(C)C(=P)C#N  11
CC1=C(P)C(=N)C1  97
C=C(C)C(P)=C=N  102
CC(C)=C1PC1=N  134
CC(C)=C=C=NP  156